Dissociation: 5 computed examples (gas phase, electronic energies; products in contact; closed-shell steps only; from a machine-learned potential)

(barrier, reaction energy; kcal/mol)
- C=CCC1=CC(N)(S)NC1 → C=CCC1=CC(N)=[NH+]C1.[SH-]: 17 ± 1, 0 ± 1
- COCC(C#[O+])CO → C=[O+]C.O=C=CCO: 40 ± 1, 34 ± 1
- ClCC1=NNC1 → C=C1C[NH+]=N1.[Cl-]: 47 ± 1, 45 ± 1
- NCNOC(O)S → NCN[O-].OC=[SH+]: 59 ± 2, 57 ± 2
- CCC1=C(ONF)C(=O)C1 → CCC1=C=C([O-])C1.O=[NH+]F: 65 ± 2, 64 ± 2